Calculated reaction path (gas phase, no zero-point energy; ±0.6 kcal/mol)

C=CCC(C)(S)N=C → C=CCC/N=C(\C)S ([3,3] sigmatropic shift)

Reactant (Å):
C 2.21 -0.68 1.18
C 0.88 -0.62 1.31
C 0.08 0.63 1.09
C -0.66 0.64 -0.26
C -1.58 -0.56 -0.41
S -1.63 2.20 -0.41
N 0.35 0.83 -1.30
C 0.60 -0.11 -2.11
H 2.78 0.19 0.90
H 2.75 -1.60 1.35
H 0.34 -1.51 1.60
H -0.66 0.75 1.88
H 0.74 1.50 1.11
H -1.02 -1.50 -0.36
H -2.31 -0.57 0.40
H -2.12 -0.52 -1.36
H -2.53 1.88 0.53
H 1.37 0.06 -2.86
H 0.09 -1.07 -2.12

Transition state (Å), 28.8 kcal/mol above it:
C 1.95 -0.58 0.33
C 0.85 -0.59 1.21
C 0.07 0.57 1.32
C -0.73 0.71 -0.37
C -1.71 -0.46 -0.44
S -1.55 2.32 -0.39
N 0.36 0.77 -1.18
C 1.07 -0.36 -1.33
H 2.54 0.32 0.29
H 2.51 -1.49 0.20
H 0.42 -1.55 1.47
H -0.79 0.54 1.98
H 0.58 1.52 1.32
H -1.19 -1.41 -0.34
H -2.44 -0.39 0.37
H -2.23 -0.42 -1.39
H -2.49 2.01 0.51
H 1.92 -0.27 -1.99
H 0.57 -1.32 -1.41

Product (Å), at -7.4 kcal/mol:
C 1.85 -0.44 0.21
C 0.95 -0.66 1.38
C 0.57 0.29 2.24
C -0.93 0.81 -1.00
C -1.87 -0.32 -0.66
S -1.68 2.42 -1.13
N 0.32 0.79 -1.22
C 1.09 -0.43 -1.12
H 2.37 0.51 0.32
H 2.61 -1.23 0.17
H 0.55 -1.66 1.50
H -0.10 0.08 3.05
H 0.94 1.30 2.14
H -1.34 -1.26 -0.54
H -2.39 -0.09 0.26
H -2.61 -0.43 -1.46
H -2.92 2.03 -0.84
H 1.81 -0.42 -1.94
H 0.50 -1.34 -1.21

Changing bonds at start, saddle and product (Å; atoms numbered as listed): C3–C4 1.54, 1.87, 3.61; C1–C8 3.71, 1.89, 1.53